Computed activation energies (gas phase, no zero-point energy; relative to separate molecules; closed-shell steps only; machine-learned potential)

C=C1NC1C=N.CNC(C)SO

| product | barrier (kJ/mol) | kind |
|---|---|---|
| C[C@@H](NC[C@@]1(C)N[C@H]1C=N)SO | 277 ± 4 | addition |

CC[C@@H]1N[C@H]1F.OC#CS

| product | barrier (kJ/mol) | kind |
|---|---|---|
| CC[C@H](N)[C@H](F)C(S)=C=O | 101 ± 3 |  |
| CC[C@@H]1[NH2+][C@H]1F.O=C=C[S-] | 119 ± 3 |  |
| CC[C@H](N)[C@H](F)OC#CS | 152 ± 9 |  |

C=C(F)C(=S)Cl

| product | barrier (kJ/mol) | kind |
|---|---|---|
| FC1=C(Cl)SC1 | 150 ± 2 | ring closure (ring of 4) |
| FC(=C=S)CCl | 229 ± 2 | [1,3] shift of a group |
| FC1(Cl)CC1=S | 278 ± 9 |  |
| F[C@@]12C[C@]1(Cl)S2 | 281 ± 2 |  |
| C#CC(=S)Cl.F | 340 ± 2 | loss of hydrogen fluoride |

C=C(F)S/N=C/N

| product | barrier (kJ/mol) | kind |
|---|---|---|
| CC(F)=S.N#CN | 164 ± 2 |  |
| C=C(F)SNC=N | 192 ± 2 | [1,3] hydrogen shift |
| CC(F)=S=NC=N | 239 ± 2 | [1,6] hydrogen shift |
| C#CS/N=C/N.F | 324 ± 2 | loss of hydrogen fluoride |

C/C=N/[C@@](C)(F)[C@@H](C)O

| product | barrier (kJ/mol) | kind |
|---|---|---|
| CC/N=C(/C)F.CC=O | 229 ± 3 | loss of acetaldehyde |
| C[C@@H]1N[C@@](C)(F)[C@@H](C)O1 | 245 ± 3 |  |
| C[C@H]1N[C@@](C)(F)[C@@H](C)O1 | 252 ± 3 |  |

CCN(C)O/N=C(/O)Cl

| product | barrier (kJ/mol) | kind |
|---|---|---|
| CCN(C)ONC(=O)Cl | 166 ± 3 | [1,3] hydrogen shift |
| C/C=N/C.O=NC(O)Cl | 177 ± 3 |  |
| C=NCC.O=NC(O)Cl | 185 ± 3 |  |
| C/C=N\C.O=NC(O)Cl | 186 ± 3 |  |

CC1=C2CC12C.OC(Br)CCCl

| product | barrier (kJ/mol) | kind |
|---|---|---|
| CC1=C(C)[C@@H]([C@@H](CCl)[C@H](O)Br)C1 | 94 ± 4 |  |
| Br.CC1=C(C)/C(=C(\O)CCCl)C1 | 134 ± 4 |  |

CC1(C(Cl)=C=O)CSNC1=O

| product | barrier (kJ/mol) | kind |
|---|---|---|
| CC1=C(Cl)C(=O)SC1.N=C=O | 156 ± 9 | loss of isocyanic acid |
| CC1(C(Cl)=C=O)CSN=C1O | 205 ± 3 | [1,3] hydrogen shift |
| C[C@@]12C(=O)NS[C@@H]1[C@@]2(Cl)C=O | 210 ± 9 |  |
| CC12CSN(C1=O)C(O)=C2Cl | 210 ± 3 |  |
| C[C@@]12CSN=C1OC(=O)[C@H]2Cl | 284 ± 9 |  |
| CC12CSN=C1OC(O)=C2Cl | 300 ± 3 |  |

C#CC(C)(C)OC(C)=O

| product | barrier (kJ/mol) | kind |
|---|---|---|
| CC(=O)OC=C=C(C)C | 167 ± 2 | [3,3] sigmatropic shift |
| C#CC(=C)C.CC(=O)O | 197 ± 2 | loss of acetic acid |
| C#CC(C)=O.CC(C)=O | 306 ± 2 | loss of acetone |
| C#CC(C)(C)OC(=C)O | 308 ± 2 | [1,3] hydrogen shift |

CNC(C)([SiH3])SCO

| product | barrier (kJ/mol) | kind |
|---|---|---|
| C/N=C(/C)[SiH3].OCS | 168 ± 2 |  |
| CNC1(C)[SiH2]OCS1.[H][H] | 188 ± 2 | loss of hydrogen |
| C=O.CNC(C)([SiH3])S | 235 ± 2 | loss of formaldehyde |
| CNC(C)SCO[SiH3] | 254 ± 2 |  |

C/C=C(\C)C(=O)C(F)=S

| product | barrier (kJ/mol) | kind |
|---|---|---|
| CC1=C(C(F)=S)OC1C | 190 ± 3 | ring closure (ring of 4) |
| C/C=C(\C)C1=C(F)SO1 | 244 ± 9 | ring closure (ring of 4) |
| C=C[C@@]1(C)C(=O)[C@@]1(F)S | 251 ± 3 |  |
| C/C=C(\C)C1(F)SC1=O | 267 ± 3 |  |
| C=C[C@@]1(C)C(=O)[C@]1(F)S | 273 ± 3 |  |

COP(N)C1CS1

| product | barrier (kJ/mol) | kind |
|---|---|---|
| CO.N=PC1CS1 | 220 ± 2 | loss of methanol |
| COP1SCC1N | 228 ± 2 |  |
| COP(N)/C=C/S | 232 ± 9 |  |
| COP(N)CC=S | 234 ± 9 |  |